Calculated barriers (electronic energies, gas phase; relative to separate molecules; ±0.7 kcal/mol)

Reactant: CC/C(N)=C(/C)CCO
Product: C=C(C)C(N)CC.C=O
Barrier: 49.1 kcal/mol

Reactant: CC/C(N)=C(/C)CCO
Product: C=O.CCC(N)=C(C)C
Barrier: 90.3 kcal/mol

---

Reactant: CCC(=O)CN(C)C(=N)Cl
Product: CCC(=O)CN(C)C#N.Cl
Barrier: 33.9 kcal/mol

Reactant: CCC(=O)CN(C)C(=N)Cl
Product: CCC(=O)CNC.N#CCl
Barrier: 66.1 kcal/mol

Reactant: CCC(=O)CN(C)C(=N)Cl
Product: CC/C(O)=C\N(C)C(=N)Cl
Barrier: 71.1 kcal/mol

Reactant: CCC(=O)CN(C)C(=N)Cl
Product: C/C=C(/O)CN(C)C(=N)Cl
Barrier: 75.2 kcal/mol

Reactant: CCC(=O)CN(C)C(=N)Cl
Product: C=NC.CCC=O.N#CCl
Barrier: 82.3 kcal/mol

Reactant: CCC(=O)CN(C)C(=N)Cl
Product: CCC(=O)CN(C)/C=N\Cl
Barrier: 83.4 kcal/mol

---

Reactant: O=C(Cl)CO.c1cc[nH]c1
Product: OC[C@]1(Cl)O[C@@H]2C=C[C@H]1N2
Barrier: 23.0 kcal/mol

Reactant: O=C(Cl)CO.c1cc[nH]c1
Product: Cl.O=C(CO)n1cccc1
Barrier: 25.5 kcal/mol

Reactant: O=C(Cl)CO.c1cc[nH]c1
Product: O/C=C(/Cl)OC1CC=CN1
Barrier: 40.6 kcal/mol

Reactant: O=C(Cl)CO.c1cc[nH]c1
Product: O=C(Cl)COC1CC=CN1
Barrier: 44.3 kcal/mol

Reactant: O=C(Cl)CO.c1cc[nH]c1
Product: O=C(Cl)COC1C=CNC1
Barrier: 47.9 kcal/mol

Reactant: O=C(Cl)CO.c1cc[nH]c1
Product: OC[C@](O)(Cl)[C@@H]1C=CN=C1
Barrier: 48.6 kcal/mol